[4+2] cycloaddition: 6 computed examples (electronic energies, gas phase; relative to separate molecules; machine-learned potential, ±0.8 kcal/mol)

barrier, reaction energy in kcal/mol
C#C/C=C/S.C=C(Cl)C(=O)F → C=C(Cl)[C@@]1(F)C=C=C[C@H](S)O1: 33.4, 14.7
C1=CCC=C1.C=C(C)CC#N → C=C(C)CC1=N[C@@H]2C=C[C@H]1C2: 26.9, -3.0
CC(C)CC#N.c1ccncc1 → CC(C)CC1=N[C@@H]2C=C[C@H]1C=N2: 43.0, 17.9
C=NC(=S)C=N.NC1(S)C=CC1 → C=NC1=CN[C@@H]2[C@@H](C[C@@]2(N)S)S1: 15.3, -43.5
C=CC=C.N#CCCF → FCCC1=NCC=CC1: 29.9, -23.0
COCCC#N.c1ccoc1 → COCCC1=N[C@@H]2C=C[C@H]1O2: 34.5, 14.1